Easiest reactions found, calculated (gas phase, no zero-point energy; relative to separate molecules; products apart, ions in contact; closed-shell steps only)

N#CCC(O)CO
- C=C=N.O=CCO: Ea = 2.31 ± 0.02 eV   ΔE 1.81 ± 0.02 eV
- N=C1CC(O)CO1: Ea = 2.81 ± 0.02 eV   ΔE -0.05 ± 0.02 eV
- N#C/C=C/CO.O: Ea = 2.90 ± 0.02 eV   ΔE 0.68 ± 0.02 eV  (loss of water)
- C=C=N.O/C=C\O: Ea = 3.11 ± 0.02 eV   ΔE 2.12 ± 0.02 eV
- C=C(O)CC#N.O: Ea = 3.34 ± 0.02 eV   ΔE 0.43 ± 0.02 eV  (loss of water)
- N#CC/C=C\O.O: Ea = 3.44 ± 0.02 eV   ΔE 0.54 ± 0.02 eV  (loss of water)
- CC#N.O=CCO: Ea = 4.09 ± 0.02 eV   ΔE 0.61 ± 0.02 eV
- C=O.N#CCCO: Ea = 4.72 ± 0.02 eV   ΔE 1.01 ± 0.02 eV  (loss of formaldehyde)
CC#C[C@@H](O)[C@H](O)Cc1cccs1
- C/C=C1/O[C@H]1[C@H](O)Cc1cccs1: Ea = 3.32 ± 0.04 eV   ΔE 0.29 ± 0.04 eV
- CC#C[C@@H](O)[C@H]1C[C@H]2SC=C[C@@H]2O1: Ea = 3.49 ± 0.04 eV   ΔE 1.07 ± 0.04 eV
- C#CC.O=CC(O)Cc1cccs1: Ea = 3.74 ± 0.04 eV   ΔE 0.73 ± 0.04 eV
- CC#CCO.O=CCc1cccs1: Ea = 4.18 ± 0.04 eV   ΔE 0.89 ± 0.04 eV
C[C@@H]1C(=S)[C@H]1Br.FC1=CN=[PH]=C1F
- C[C@H]1[C@H](Br)[C@H]1S[C@H]1N=PC(F)=C1F: Ea = 0.38 ± 0.04 eV   ΔE -1.36 ± 0.04 eV  (addition)
- CC1=C(S[C@@]2(F)C=NP[C@@H]2F)[C@H]1Br: Ea = 1.66 ± 0.04 eV   ΔE -0.61 ± 0.04 eV  (addition)
CC[C@@]1(O)CCN[C@H]1C
- CCNCCC(=O)CC: Ea = 3.83 ± 0.03 eV   ΔE 0.25 ± 0.03 eV
- C/C=N/CCC(O)CC: Ea = 4.52 ± 0.03 eV   ΔE 0.47 ± 0.03 eV
CN(C)C1=C(Cl)CC(C)(N)O1
- CC(=N)CC(Cl)C(=O)N(C)C: Ea = 1.16 ± 0.03 eV   ΔE -0.74 ± 0.03 eV
- C=C(N)CC(Cl)C(=O)N(C)C: Ea = 2.11 ± 0.03 eV   ΔE -0.56 ± 0.03 eV
- CC(=N)C/C(Cl)=C(\O)N(C)C: Ea = 2.12 ± 0.03 eV   ΔE 0.46 ± 0.03 eV
- CC(N)/C=C(/Cl)C(=O)N(C)C: Ea = 2.14 ± 0.04 eV   ΔE -0.23 ± 0.03 eV
- C/C(N)=C\C(Cl)C(=O)N(C)C: Ea = 2.54 ± 0.03 eV   ΔE -0.48 ± 0.03 eV
- CC(=N)O/C(=C(\C)Cl)N(C)C: Ea = 4.24 ± 0.03 eV   ΔE 0.42 ± 0.03 eV
- C.CN(C)C1=C(Cl)CC(=N)O1: Ea = 4.50 ± 0.03 eV   ΔE 0.60 ± 0.03 eV  (loss of methane)
C[C@@H](O)[C@@H](O)c1ccc(C(F)(F)F)cc1
- CC=O.O/C=C1\C=CC(C(F)(F)F)=CC1: Ea = 2.72 ± 0.05 eV   ΔE 1.95 ± 0.05 eV  (loss of acetaldehyde)
- C.O=CC(O)c1ccc(C(F)(F)F)cc1: Ea = 3.93 ± 0.05 eV   ΔE 0.56 ± 0.05 eV  (loss of methane)
CC[C@@H](O)[C@H](O)OC#N
- CCC(O)C=O.N=C=O: Ea = 0.88 ± 0.03 eV   ΔE -0.53 ± 0.03 eV  (loss of isocyanic acid)
- CCC(O)C=O.N#CO: Ea = 1.57 ± 0.03 eV   ΔE 0.54 ± 0.03 eV
CC(=O)/C=N\O.CC(S)N(C)F
- C/C(O)=C/N(O)SC(C)N(C)F: Ea = 1.98 ± 0.10 eV   ΔE 0.24 ± 0.04 eV
- C[C@@H](S[C@](C)(O)CN=O)N(C)F: Ea = 2.45 ± 0.04 eV   ΔE 0.24 ± 0.04 eV
- C=NO.CC(=O)C(C)(S)N(C)F: Ea = 3.99 ± 0.04 eV   ΔE 0.11 ± 0.04 eV
CC(C)C=[OH+]
- C[C+](C)CO: Ea = 0.66 ± 0.01 eV   ΔE 0.52 ± 0.01 eV  ([1,2] hydrogen shift)
- C[C@@H]1[OH+][C@H]1C: Ea = 1.34 ± 0.01 eV   ΔE 0.55 ± 0.01 eV
- C[CH+]CCO: Ea = 1.54 ± 0.01 eV   ΔE 0.99 ± 0.01 eV
- CC(C)=C[OH2+]: Ea = 2.47 ± 0.01 eV   ΔE 0.73 ± 0.01 eV
- C[C@@H]1C[C@@H]1[OH2+]: Ea = 2.76 ± 0.01 eV   ΔE 1.08 ± 0.01 eV
- CC(C)C#[O+].[H][H]: Ea = 3.63 ± 0.01 eV   ΔE 0.81 ± 0.01 eV  (loss of hydrogen)
O[C@@H](F)[C@@H](O)CCl
- F.O=CC(O)CCl: Ea = 2.12 ± 0.02 eV   ΔE 0.54 ± 0.02 eV  (loss of hydrogen fluoride)
- F.O/C=C(\O)CCl: Ea = 2.61 ± 0.02 eV   ΔE 0.71 ± 0.02 eV  (loss of hydrogen fluoride)
- F.O=C(CO)CCl: Ea = 2.72 ± 0.02 eV   ΔE 0.47 ± 0.02 eV  (loss of hydrogen fluoride)
- OC[C@@H](Cl)[C@@H](O)F: Ea = 2.91 ± 0.02 eV   ΔE 0.10 ± 0.02 eV
- O.OC(F)/C=C/Cl: Ea = 3.23 ± 0.02 eV   ΔE 0.76 ± 0.02 eV  (loss of water)
- O=C(F)C(O)CCl.[H][H]: Ea = 3.83 ± 0.02 eV   ΔE 0.90 ± 0.02 eV  (loss of hydrogen)
CC1(C)C=CN=C(Cl)N1
- CC(C)=C/C=N\C(=N)Cl: Ea = 1.69 ± 0.03 eV   ΔE 0.68 ± 0.03 eV  (ring opening)
- CC1(C)CC=NC(Cl)=N1: Ea = 2.30 ± 0.03 eV   ΔE 0.18 ± 0.03 eV  ([1,5] hydrogen shift)
- CC1(C)C=CN=C=N1.Cl: Ea = 2.69 ± 0.03 eV   ΔE 2.37 ± 0.03 eV  (loss of hydrogen chloride)
- CC1=CC=NC(C)(Cl)N1: Ea = 2.94 ± 0.03 eV   ΔE -0.26 ± 0.03 eV  ([1,5] shift of a group)
- C[C@@]12C[C@@H]1C=N[C@@H](Cl)N2: Ea = 3.29 ± 0.03 eV   ΔE 0.84 ± 0.03 eV
COC1(OC)CCC(=S)O1
- COC1(OC)CCC(=O)S1: Ea = 1.53 ± 0.03 eV   ΔE -0.26 ± 0.03 eV  ([1,3] shift of a group)
- COC(=O)CCC(=S)OC: Ea = 2.19 ± 0.03 eV   ΔE -0.51 ± 0.03 eV
- COC(=CCC(O)=S)OC: Ea = 2.27 ± 0.03 eV   ΔE 0.72 ± 0.03 eV
- COC(=O)CCC(=O)SC: Ea = 2.47 ± 0.03 eV   ΔE -1.15 ± 0.03 eV
- COC1(OC)CC=C(S)O1: Ea = 2.76 ± 0.03 eV   ΔE 0.59 ± 0.03 eV  ([1,3] hydrogen shift)
- COC(O)(CC=C=S)OC: Ea = 3.53 ± 0.03 eV   ΔE 1.07 ± 0.03 eV